Loss of methylamine: 6 computed examples (electronic energies, gas phase; products apart; closed-shell steps only; machine-learned potential, ±2 kJ/mol)

(reaction energy; kJ/mol)
- CC=C=C(O)CN → CC=C=C=O.CN: +80
- C=COCC(N)CN → C=COCC=N.CN: +101
- CCC(C)(C[SiH2]O)NC → CC/C(C)=C\[SiH2]O.CN: +77
- CCC(C)(C[SiH2]O)NC → C=C(CC)C[SiH2]O.CN: +76
- CC[C@@](N)(NC)[C@@H](O)F → CCC(=N)C(O)F.CN: +75
- CN/N=C/C(=O)OC → CN.COC(=O)C#N: -14